Easiest reactions found, calculated (gas phase, no zero-point energy; products apart; closed-shell steps only)

Reactant: C[C@@]1(OC=O)N=CS[C@@H]1O
Product: CC1=N[C@H](OC=O)S[C@@H]1O
Reaction energy: -2 ± 3 kJ/mol
Barrier: 132 ± 3 kJ/mol

Reactant: C[C@@]1(OC=O)N=CS[C@@H]1O
Product: C=C1N=CSC1O.O=CO
Reaction energy: +69 ± 3 kJ/mol
Barrier: 164 ± 3 kJ/mol

Reactant: C[C@@]1(OC=O)N=CS[C@@H]1O
Product: CC1=NCSC1O.O=C=O
Reaction energy: -64 ± 3 kJ/mol
Barrier: 188 ± 3 kJ/mol

Reactant: C[C@@]1(OC=O)N=CS[C@@H]1O
Product: C[C@@]12N=CS[C@@H]1O[C@H](O)O2
Reaction energy: +5 ± 3 kJ/mol
Barrier: 190 ± 3 kJ/mol

Reactant: C[C@@]1(OC=O)N=CS[C@@H]1O
Product: CC(C=O)(NC=S)OC=O
Reaction energy: +30 ± 3 kJ/mol
Barrier: 224 ± 3 kJ/mol

Reactant: C[C@@]1(OC=O)N=CS[C@@H]1O
Product: CC(C=O)(/N=C\S)OC=O
Reaction energy: +70 ± 3 kJ/mol
Barrier: 231 ± 3 kJ/mol

Reactant: C/C=C/C/C(=C\O)SC
Product: CC[C@@H]1C[C@@]1(C=O)SC
Reaction energy: -14 ± 3 kJ/mol
Barrier: 143 ± 3 kJ/mol

Reactant: C/C=C/C/C(=C\O)SC
Product: C=C[C@@H]1C[C@@]1(CO)SC
Reaction energy: +43 ± 3 kJ/mol
Barrier: 269 ± 3 kJ/mol

Reactant: C/C=C/C/C(=C\O)SC
Product: C/C=C/C=C=CO.CS
Reaction energy: +150 ± 3 kJ/mol
Barrier: 328 ± 3 kJ/mol

Reactant: C/C=C/C/C(=C\O)SC
Product: C/C=C/C.C[S+]=C=C[O-]
Reaction energy: +276 ± 3 kJ/mol
Barrier: 343 ± 3 kJ/mol

Reactant: OC1CCN(O)C1
Product: O.OC1C=NCC1
Reaction energy: -97 ± 2 kJ/mol
Barrier: 250 ± 2 kJ/mol

Reactant: OC1CCN(O)C1
Product: O.OC1CC=NC1
Reaction energy: -104 ± 2 kJ/mol
Barrier: 262 ± 2 kJ/mol

Reactant: OC1CCN(O)C1
Product: O.ON1CC=CC1
Reaction energy: +66 ± 2 kJ/mol
Barrier: 295 ± 2 kJ/mol

Reactant: OC1CCN(O)C1
Product: O.ON1C=CCC1
Reaction energy: +51 ± 2 kJ/mol
Barrier: 296 ± 2 kJ/mol

Reactant: OC1CCN(O)C1
Product: O[C@@H]1CN[C@H](O)C1
Reaction energy: -151 ± 2 kJ/mol
Barrier: 358 ± 2 kJ/mol

Reactant: OC1CCN(O)C1
Product: CCN(O)CC=O
Reaction energy: +37 ± 2 kJ/mol
Barrier: 378 ± 2 kJ/mol

Reactant: OC1CCN(O)C1
Product: CCC(O)CN=O
Reaction energy: +65 ± 2 kJ/mol
Barrier: 441 ± 2 kJ/mol

Reactant: CC(C)/C=C/C(C)O
Product: C/C=C/C(O)C(C)C
Reaction energy: +2 ± 1 kJ/mol
Barrier: 279 ± 1 kJ/mol

Reactant: CC(C)/C=C/C(C)O
Product: C=C/C=C/C(C)C.O
Reaction energy: +46 ± 1 kJ/mol
Barrier: 302 ± 1 kJ/mol

Reactant: CC(C)/C=C/C(C)O
Product: CC(C)C[C@@H]1O[C@@H]1C
Reaction energy: +44 ± 1 kJ/mol
Barrier: 305 ± 1 kJ/mol

Reactant: CC(C)/C=C/C(C)O
Product: CC=C=CC(C)C.O
Reaction energy: +101 ± 1 kJ/mol
Barrier: 338 ± 1 kJ/mol

Reactant: CC(C)/C=C/C(C)O
Product: C/C=C\C=C(C)C.O
Reaction energy: +35 ± 1 kJ/mol
Barrier: 353 ± 1 kJ/mol

Reactant: CC(C)/C=C/C(C)O
Product: C=CC(C)C.CC=O
Reaction energy: +64 ± 1 kJ/mol
Barrier: 364 ± 1 kJ/mol

Reactant: CC(C)/C=C/C(C)O
Product: C.CC(C)/C=C/C=O
Reaction energy: +33 ± 1 kJ/mol
Barrier: 371 ± 1 kJ/mol

Reactant: COCPCc1cccs1
Product: C=PCc1cccs1.CO
Reaction energy: +61 ± 3 kJ/mol
Barrier: 229 ± 3 kJ/mol

Reactant: COCPCc1cccs1
Product: COCP1CC12C=CCS2
Reaction energy: +78 ± 3 kJ/mol
Barrier: 247 ± 3 kJ/mol

Reactant: COCPCc1cccs1
Product: COCPC=C=C/C=C\S
Reaction energy: +195 ± 3 kJ/mol
Barrier: 408 ± 3 kJ/mol

Reactant: COCPCc1cccs1
Product: C=C=CC(=S)CPCOC
Reaction energy: +186 ± 3 kJ/mol
Barrier: 453 ± 3 kJ/mol

Reactant: C#CCP
Product: C1=CPC1
Reaction energy: -64 ± 1 kJ/mol
Barrier: 229 ± 1 kJ/mol

Reactant: C#CCP
Product: C=C=CP
Reaction energy: -8 ± 1 kJ/mol
Barrier: 234 ± 1 kJ/mol

Reactant: C#CCP
Product: C=C1CP1
Reaction energy: -27 ± 1 kJ/mol
Barrier: 250 ± 8 kJ/mol

Reactant: C#CCP
Product: C#CC=P.[H][H]
Reaction energy: +139 ± 1 kJ/mol
Barrier: 424 ± 8 kJ/mol